Computed reactant, transition state and product (gas phase, electronic energies; from a machine-learned potential, ±3 kJ/mol)

COC(F)C/C(Cl)=C/CCl → C=C/C(Cl)=C\C(F)OC.Cl (loss of hydrogen chloride)

19
reactant, positions in Å
C 0.25 0.13 -2.87
O 0.22 0.49 -1.49
C -1.05 0.55 -0.98
F -1.61 -0.73 -0.94
C -1.04 1.15 0.40
C -0.23 0.45 1.45
Cl -0.32 1.27 2.98
C 0.50 -0.66 1.31
C 1.28 -1.32 2.38
Cl 3.04 -1.21 2.01
H -0.11 -0.88 -3.02
H -0.37 0.82 -3.45
H 1.28 0.21 -3.19
H -1.71 1.13 -1.64
H -2.07 1.21 0.75
H -0.68 2.18 0.32
H 0.53 -1.11 0.32
H 1.06 -2.39 2.43
H 1.13 -0.86 3.35

19
transition state, 241 kJ/mol above the reactant
C -0.23 -0.49 -2.76
O -0.16 -0.35 -1.34
C -1.07 0.54 -0.84
F -2.35 0.00 -0.94
C -0.82 0.88 0.61
C -0.50 -0.12 1.59
Cl -0.93 0.26 3.19
C 0.55 -1.03 1.36
C 1.66 -0.84 2.12
Cl 2.18 1.67 1.06
H -1.16 -0.97 -3.05
H -0.15 0.49 -3.23
H 0.61 -1.10 -3.05
H -1.09 1.46 -1.43
H -1.58 1.58 0.95
H 0.25 1.39 0.68
H 0.64 -1.42 0.36
H 2.62 -1.21 1.78
H 1.63 -0.32 3.06

19
product, +62 kJ/mol relative to the reactant
C -0.27 -0.51 -2.63
O -0.53 -0.63 -1.23
C -1.33 0.38 -0.76
F -2.63 0.21 -1.24
C -1.42 0.40 0.73
C -0.50 0.01 1.63
Cl -0.88 0.30 3.31
C 0.80 -0.60 1.36
C 1.76 -0.79 2.27
Cl 1.86 2.21 -0.49
H -1.19 -0.61 -3.20
H 0.21 0.44 -2.84
H 0.41 -1.32 -2.88
H -1.00 1.35 -1.15
H -2.33 0.86 1.10
H 1.83 1.38 0.49
H 0.95 -0.89 0.33
H 2.70 -1.24 1.98
H 1.63 -0.52 3.31

Bond lengths, start to saddle to product (Å; atoms in order): C5–H16 1.09, 1.19, 3.40; C9–Cl10 1.80, 2.77, 4.08; Cl10–H16 5.31, 1.99, 1.28


C=C=NC1=C=C(S)OC=C1 → C=C=Nc1ccoc(=S)c1 ([1,3] hydrogen shift)

15
reactant, positions in Å
C 0.90 -0.83 -3.27
C 0.89 -1.01 -1.98
N 0.90 -1.27 -0.78
C 0.19 -0.51 0.16
C 0.22 0.88 0.13
C -0.36 1.43 1.25
S -0.71 3.13 1.45
O -0.74 0.77 2.38
C -0.83 -0.57 2.30
C -0.45 -1.25 1.20
H 0.23 -1.40 -3.90
H 1.56 -0.10 -3.71
H -0.08 3.44 0.31
H -1.21 -1.01 3.21
H -0.53 -2.33 1.17

15
transition state, 49 kJ/mol above the reactant
C 0.74 -0.53 -3.30
C 0.81 -0.80 -2.02
N 0.91 -1.16 -0.85
C 0.26 -0.47 0.19
C 0.20 0.91 0.25
C -0.45 1.40 1.41
S -0.57 3.09 1.37
O -0.94 0.67 2.41
C -0.84 -0.68 2.31
C -0.26 -1.28 1.25
H 0.01 -1.02 -3.92
H 1.39 0.22 -3.71
H 0.16 2.55 0.12
H -1.26 -1.18 3.17
H -0.19 -2.35 1.21

15
product, -210 kJ/mol relative to the reactant
C 0.70 -0.42 -3.27
C 0.78 -0.72 -2.00
N 0.91 -1.08 -0.83
C 0.25 -0.43 0.23
C 0.15 0.93 0.31
C -0.48 1.55 1.44
S -0.68 3.16 1.63
O -0.96 0.71 2.42
C -0.85 -0.63 2.32
C -0.27 -1.25 1.28
H -0.02 -0.92 -3.90
H 1.36 0.33 -3.68
H 0.54 1.58 -0.45
H -1.28 -1.12 3.18
H -0.18 -2.32 1.24

Changing bonds at start, saddle and product (Å; atoms numbered as listed): S7–H13 1.34, 1.54, 2.89; C5–H13 2.58, 1.64, 1.08


CC1=NC(=O)C(Cl)(CO)C1 → C=O.CC1=NC(O)=C(Cl)C1 (loss of formaldehyde)

18
reactant, positions in Å
C -0.79 0.91 -2.56
C -0.65 0.29 -1.22
N -1.65 -0.18 -0.57
C -1.16 -0.68 0.67
O -1.84 -1.02 1.59
C 0.39 -0.67 0.67
Cl 0.92 -2.35 0.39
C 0.94 -0.15 1.99
O 0.59 -0.93 3.09
C 0.70 0.19 -0.54
H -1.83 0.93 -2.86
H -0.21 0.35 -3.29
H -0.39 1.93 -2.55
H 0.57 0.88 2.09
H 2.02 -0.12 1.94
H -0.36 -1.10 3.04
H 1.03 1.19 -0.24
H 1.46 -0.23 -1.19

18
transition state, 188 kJ/mol above the reactant
C -0.76 1.34 -2.21
C -0.53 0.35 -1.13
N -1.48 -0.08 -0.37
C -0.89 -0.97 0.55
O -1.56 -1.46 1.53
C 0.50 -1.04 0.41
Cl 1.42 -2.44 0.82
C 0.68 0.06 2.12
O 0.09 -0.58 3.04
C 0.83 -0.21 -0.80
H -1.82 1.58 -2.27
H -0.42 0.95 -3.17
H -0.19 2.25 -2.01
H 0.25 1.00 1.75
H 1.77 -0.02 2.04
H -0.94 -1.24 2.39
H 1.56 0.58 -0.62
H 1.21 -0.82 -1.62

18
product, +121 kJ/mol relative to the reactant
C -0.77 1.26 -2.70
C -0.49 0.37 -1.55
N -1.31 0.21 -0.56
C -0.68 -0.66 0.36
O -1.37 -0.95 1.47
C 0.53 -1.06 -0.07
Cl 1.60 -2.13 0.74
C 0.53 0.12 3.64
O 0.32 -1.07 3.70
C 0.79 -0.41 -1.38
H -1.78 1.66 -2.62
H -0.66 0.74 -3.64
H -0.06 2.09 -2.70
H 0.11 0.73 2.83
H 1.14 0.63 4.40
H -0.78 -1.38 2.11
H 1.66 0.25 -1.38
H 0.93 -1.13 -2.20

Changing bonds at start, saddle and product (Å; atoms numbered as listed): C6–C8 1.52, 2.05, 3.89; O9–H16 0.96, 1.39, 1.96; O5–H16 2.07, 1.08, 0.97